Lowest calculated barriers found (electronic energies, gas phase; products apart; machine-learned potential, ±0.6 kcal/mol)

# C=CC1(CO)SC1(C)C
→ C=C(C)S/C(=C\C)CO: activation energy 50.4 kcal/mol   energy change 3.0 kcal/mol
→ C/C=C1/SC1(C)C.C=O: activation energy 51.9 kcal/mol   energy change 23.9 kcal/mol
→ C/C=C1\SC1(C)C.C=O: activation energy 52.5 kcal/mol   energy change 23.1 kcal/mol
→ C=CC(C)(CO)C(C)=S: activation energy 58.6 kcal/mol   energy change 2.9 kcal/mol
→ C=CC(S)(CO)C(=C)C: activation energy 59.6 kcal/mol   energy change 8.2 kcal/mol
→ CC1(C)SC12CCOC2: activation energy 75.1 kcal/mol   energy change -8.7 kcal/mol

# C#CC(C(=C)S)N(C)N
→ C=C=CN(C)N.C=C=S: activation energy 52.3 kcal/mol   energy change 23.5 kcal/mol
→ C#CC(C(C)=[SH+])N(C)[NH-]: activation energy 52.9 kcal/mol   energy change 36.5 kcal/mol
→ C#C/C(=N\C)C(=C)S.N: activation energy 58.7 kcal/mol   energy change -16.0 kcal/mol
→ C#CC(C(C)=S)N(C)N: activation energy 59.4 kcal/mol   energy change -0.7 kcal/mol
→ C=C1SC=CC1N(C)N: activation energy 61.6 kcal/mol   energy change -33.4 kcal/mol
→ CN(N)C1=C(S)CC=C1: activation energy 67.7 kcal/mol   energy change -35.4 kcal/mol
→ C#CS.C=C=CN(C)N: activation energy 70.5 kcal/mol   energy change 39.2 kcal/mol
→ C=C(S)C1(N(C)N)C=C1: activation energy 74.8 kcal/mol   energy change 16.1 kcal/mol